Computed activation energies (electronic energies, gas phase; relative to separate molecules)

Reactant: C=C(CC)OC(=O)C(=C)F
Product: CCC(=O)CCC(F)=C=O
Barrier: 224 ± 3 kJ/mol

Reactant: C=C(CC)OC(=O)C(=C)F
Product: C=C(F)C(=O)O.C=C=CC
Barrier: 251 ± 3 kJ/mol

Reactant: C=C(CC)OC(=O)C(=C)F
Product: C/C=C1\CCC(F)C(=O)O1
Barrier: 278 ± 3 kJ/mol

Reactant: C=C(CC)OC(=O)C(=C)F
Product: C#CCC.C=C(F)C(=O)O
Barrier: 311 ± 3 kJ/mol

Reactant: C=C(CC)OC(=O)C(=C)F
Product: C#CC(=O)OC(=C)CC.F
Barrier: 349 ± 3 kJ/mol

Reactant: C=C(CC)OC(=O)C(=C)F
Product: C=C(F)C1OC/C(=C/C)O1
Barrier: 370 ± 9 kJ/mol

Reactant: C=NC(C#CC)CCl
Product: C#N.CC=C=CCCl
Barrier: 184 ± 2 kJ/mol

Reactant: C=NC(C#CC)CCl
Product: C=NC(=C)C#CC.Cl
Barrier: 264 ± 2 kJ/mol

Reactant: C=NC(C#CC)CCl
Product: C=C=C1C(CCl)N1C
Barrier: 277 ± 2 kJ/mol

Reactant: C=NC(C#CC)CCl
Product: ClCC1C#CCCN1
Barrier: 281 ± 2 kJ/mol

Reactant: C=NC(C#CC)CCl
Product: C=N.CC#C/C=C/Cl
Barrier: 283 ± 9 kJ/mol

Reactant: C=NC(C#CC)CCl
Product: CC1=CC(CCl)=NC1
Barrier: 293 ± 2 kJ/mol

Reactant: C=NC(C#CC)CCl
Product: C=NCC(Cl)C#CC
Barrier: 314 ± 3 kJ/mol

Reactant: C=NC(C#CC)CCl
Product: C=NC(=C=CC)CCl
Barrier: 348 ± 2 kJ/mol

Reactant: C[Si@H]1N[C@@H]1F.OCSCF
Product: C[Si@@H](OCSCF)[C@H](N)F
Barrier: 60 ± 3 kJ/mol

Reactant: C[Si@H]1N[C@@H]1F.OCSCF
Product: C[Si@@H](NCF)[C@@H](F)SCO
Barrier: 219 ± 3 kJ/mol

Reactant: CC(S)(C#N)[NH+]1[BH2-]C1O
Product: B[C@H](O)[NH2+][C@@](C)([S-])C#N
Barrier: 185 ± 3 kJ/mol

Reactant: CC(S)(C#N)[NH+]1[BH2-]C1O
Product: CC(S)(C#N)[N+]1=C[BH2-]1.O
Barrier: 190 ± 3 kJ/mol

Reactant: CC(S)(C#N)[NH+]1[BH2-]C1O
Product: CC1(S)[C]N[BH-]2C(O)[NH+]21
Barrier: 322 ± 3 kJ/mol

Reactant: O=CC[SiH3].[CH2-][S+](C)C
Product: C[S+](C)C.[O-]/C=C\[SiH3]
Barrier: 31 ± 2 kJ/mol

Reactant: OCC#CCN1NN1
Product: N=[N+]([NH-])CC#CCO
Barrier: 141 ± 2 kJ/mol

Reactant: OCC#CCN1NN1
Product: [NH-]/[NH+]=N\CC#CCO
Barrier: 154 ± 2 kJ/mol

Reactant: OCC#CCN1NN1
Product: C=C=C(CO)NN=N
Barrier: 217 ± 3 kJ/mol

Reactant: OCC#CCN1NN1
Product: C=C=C=CN1NN1.O
Barrier: 290 ± 2 kJ/mol

Reactant: OCC#CCN1NN1
Product: C(/CN1NN1)=C1/CO1
Barrier: 334 ± 2 kJ/mol